Calculated reactions, lowest barriers found (gas phase, electronic energies; products apart; closed-shell steps only; machine-learned potential)

From CCC(Cl)(C(=O)SC)C(C)C

| product | barrier (kcal/mol) | reaction energy (kcal/mol) | kind |
|---|---|---|---|
| C/C=C(\C(=O)SC)C(C)C.Cl | 58.8 ± 0.8 | +17.4 ± 0.8 | loss of hydrogen chloride |
| CCC(C(=O)SC)=C(C)C.Cl | 61.6 ± 0.8 | +16.1 ± 0.8 | loss of hydrogen chloride |
| C=C.CS/C(O)=C(\Cl)C(C)C | 65.4 ± 0.8 | +46.7 ± 0.8 | loss of ethylene |
| C=CC.CC/C(Cl)=C(\O)SC | 66.4 ± 0.8 | +45.1 ± 0.8 | loss of propene |
| C=C.CS/C(O)=C(/Cl)C(C)C | 66.9 ± 0.8 | +44.2 ± 0.8 | loss of ethylene |
| CCC(Cl)(SC)C(C)C.[C-]#[O+] | 85.3 ± 2.1 | +12.4 ± 0.8 | loss of carbon monoxide |

From NS/C(=C(\O)F)N(N)CS

| product | barrier (kcal/mol) | reaction energy (kcal/mol) | kind |
|---|---|---|---|
| N.NN(CS)C(=S)C(=O)F | 7.7 ± 0.7 | -23.9 ± 0.7 | loss of ammonia |
| NS/C(=C(\O)F)[NH+](N)C[S-] | 39.4 ± 0.7 | +26.4 ± 0.7 | [1,3] hydrogen shift |
| F.NSC(=C=O)N(N)CS | 51.1 ± 0.7 | +10.1 ± 0.7 | loss of hydrogen fluoride |
| NS[C@@H]1N(N)CS[C@]1(O)F | 57.7 ± 0.7 | -13.8 ± 0.7 |  |

From CC1C/C1=C(\F)OC#CCO

| product | barrier (kcal/mol) | reaction energy (kcal/mol) | kind |
|---|---|---|---|
| CC(CC#CF)C(=C=O)CO | 64.3 ± 0.8 | -27.1 ± 0.8 |  |
| C=CC(=C)C(F)OC#CCO | 73.8 ± 0.8 | -20.9 ± 0.8 |  |
| CC1C/C1=C\F.O=C=C=CO | 81.3 ± 0.8 | -13.5 ± 0.8 |  |
| C#CO/C(F)=C1/CC1C.C=O | 84.3 ± 0.8 | +23.1 ± 0.8 | loss of formaldehyde |

From C1CC2(C1)CO2

| product | barrier (kcal/mol) | reaction energy (kcal/mol) | kind |
|---|---|---|---|
| O=CC1CCC1 | 59.7 ± 2.0 | -20.2 ± 0.2 |  |
| OCC1=CCC1 | 64.8 ± 0.2 | -6.0 ± 0.2 |  |
| C=C.C=C1CO1 | 70.8 ± 2.0 | +30.8 ± 0.2 | retro-[2+2] cycloaddition |